Easiest reactions found, calculated (electronic energies, gas phase; products apart; closed-shell steps only; machine-learned potential)

{"reactant": "CC1(C)[C@@H](N)CC[C@@H]1F", "reactions_kcal_mol": [{"product": "CC1(C)C=CCC1N.F", "reaction_energy": 13.9, "barrier": 56.9, "error": 0.6, "type": "loss of hydrogen fluoride"}, {"product": "CCC(F)C(C)(C)C=N", "reaction_energy": 11.0, "barrier": 96.0, "error": 0.6}, {"product": "CC(C)C(F)CCC=N", "reaction_energy": 12.3, "barrier": 96.1, "error": 0.7}]}

{"reactant": "COC/N=N/C(C)OC(C)C", "reactions_kcal_mol": [{"product": "CO/C=N/NC(C)OC(C)C", "reaction_energy": -9.1, "barrier": 64.3, "error": 0.8, "type": "[1,3] hydrogen shift"}]}

{"reactant": "C/C=C(\\C)C1CCN1C#N", "reactions_kcal_mol": [{"product": "C/C1=C/CCN=C=NC1C", "reaction_energy": -6.0, "barrier": 24.3, "error": 0.7, "type": "[3,3] sigmatropic shift"}, {"product": "CC/C(C)=C\\C/C=N/C#N", "reaction_energy": -9.1, "barrier": 43.9, "error": 2.1}, {"product": "C=CN(C#N)/C=C(/C)CC", "reaction_energy": -3.5, "barrier": 64.2, "error": 2.1}]}